Lowest calculated barriers found (gas phase, electronic energies; reactants and products apart; closed-shell steps only)

reaction, barrier, reaction energy (kJ/mol)
C1=NCON=C1.C=CN(C)PF -> C/[N+](=C/CN1C=C[N-]CO1)PF | 135 ± 4 | 120 ± 9
C1=NCON=C1.C=CN(C)PF -> C[C@@H]([C@H]1C=NOC=N1)N(C)PF | 149 ± 4 | -120 ± 4
C1=NCON=C1.C=CN(C)PF -> C=CN(C)P(F)N1CC=NCO1 | 175 ± 4 | -111 ± 4
CCC(C)(C)[C@@H](C)[C@H](C)F -> C/C=C(\C)C(C)(C)CC.F | 238 ± 3 | 47 ± 3
CCC(C)(C)[C@@H](C)[C@H](C)F -> C=CC(C)C(C)(C)CC.F | 256 ± 3 | 58 ± 3
COSC#N.O=N/C(Cl)=C\O -> N#CSOCC(O)/C(Cl)=N\O | 191 ± 3 | -128 ± 3
C[C@@H]1O[C@]12CC=C2Cl -> C=C/C(Cl)=C1/OC1C | 149 ± 3 | -1 ± 2
C[C@@H]1O[C@]12CC=C2Cl -> CC(=O)C1CC=C1Cl | 240 ± 9 | -100 ± 2
C[C@@H]1O[C@]12CC=C2Cl -> CC1C(=O)CC=C1Cl | 243 ± 9 | -204 ± 2
C[C@@H]1O[C@]12CC=C2Cl -> C=CC1(O)CC=C1Cl | 255 ± 2 | -38 ± 2
C[C@@H]1O[C@]12CC=C2Cl -> CC(O)C1=CC=C1Cl | 284 ± 2 | 105 ± 2
C[C@@H]1O[C@]12CC=C2Cl -> C=COC1=C(Cl)CC1 | 286 ± 2 | -14 ± 2